Lowest calculated barriers found (electronic energies, gas phase; products apart; closed-shell steps only)

# C=Cc1ccc(C)cc1

| product | barrier (kcal/mol) | reaction energy (kcal/mol) | kind |
|---|---|---|---|
| CC1=CC2CC=C2C=C1 | 61 ± 1 | 44 ± 1 | ring closure (ring of 4) |
| C#C.Cc1ccccc1 | 115 ± 1 | 42 ± 1 | loss of acetylene |

# N#Cc1ccc(/C=C\CCl)cc1

| product | barrier (kcal/mol) | reaction energy (kcal/mol) | kind |
|---|---|---|---|
| C=C/C=C1/C=CC(C#N)=CC1Cl | 50 ± 1 | 27 ± 1 | [1,5] shift of a group |
| N#Cc1ccc([C@H]2C[C@H]2Cl)cc1 | 71 ± 1 | 9 ± 1 |  |
| N#CC1=CC=C2[C@H](/C=C/Cl)[C@@H]2C1 | 89 ± 1 | 62 ± 1 |  |

# CC/C=C/C1CO1

| product | barrier (kcal/mol) | reaction energy (kcal/mol) | kind |
|---|---|---|---|
| CC/C=C/CC=O | 51 ± 2 | -21 ± 1 |  |
| C=[O+][CH-]/C=C/CC | 56 ± 1 | 38 ± 1 | ring opening |
| CC/C=C/C(C)=O | 64 ± 2 | -30 ± 1 |  |
| CCC/C=C\C=O | 64 ± 2 | -22 ± 1 |  |
| C/C=C/C=C\CO | 67 ± 1 | -13 ± 1 |  |
| CCC=C=CCO | 74 ± 1 | 1 ± 1 |  |

# CS(=O)/C=C/c1ccc(N)cc1

| product | barrier (kcal/mol) | reaction energy (kcal/mol) | kind |
|---|---|---|---|
| [CH2-][S+](O)/C=C/c1ccc(N)cc1 | 50 ± 1 | 30 ± 1 | [1,3] hydrogen shift |